Calculated barriers for different R in [R]C[N+](C)(C)CC (gas phase, electronic energies; products in contact; closed-shell steps only; lowest routes found)

R = 2-oxopropyl: CC[N+](C)(C)CCC(C)=O → CC=[N+](C)C.CCC(C)=O

barrier, reaction energy (kcal/mol)
- chloro  76.1 ± 2.1  1.1 ± 0.5
- propynyl  72.1 ± 0.7  7.5 ± 0.6
- 2-oxopropyl  85.2 ± 0.8  0.3 ± 0.7
- fluoromethyl  93.1 ± 0.6  0.6 ± 0.6
- silyl  92.5 ± 0.6  4.6 ± 0.5